Loss of ketene, calculated (electronic energies, gas phase; products apart; closed-shell steps only)

(reaction energy; eV)
C=C(OC(C)=O)C1CO1 → C=C=O.CC(=O)C1CO1: +0.95 ± 0.02
CC(=O)NCC#N → C=C=O.N#CCN: +1.70 ± 0.02
CC(=O)C(=C=CCl)C=N → C=C=O.NC=C=C=CCl: +1.65 ± 0.03
C=C(CC(C)=O)C1CO1 → C=C(C)C1CO1.C=C=O: +1.18 ± 0.02
C=C(O)CC(=C)O → C=C(C)O.C=C=O: +0.68 ± 0.01
C=C(O)C=C=N → C#CN.C=C=O: +1.41 ± 0.02
C=C(O)C=C=N → C=C=N.C=C=O: +0.80 ± 0.02
C=C(O)N(C)/C=C/C → C/C=C/NC.C=C=O: +0.79 ± 0.02
C=C(NC(C)=O)C1CO1 → C=C(N)C1CO1.C=C=O: +1.65 ± 0.03
C=C(O)C(C)(N)C#CO → C=C=O.CC(N)=C=CO: +0.25 ± 0.03
C#CO/C(N)=C/C → C=C=O.CC=C=N: -0.52 ± 0.02